Calculated reactions, lowest barriers found (gas phase, no zero-point energy; products apart; closed-shell steps only)

# CC(C)(C)C1CC(=O)OC1=O
1. CC(C)(C)C(=C=O)CC(=O)O; energy change 107 ± 2 kJ/mol; activation energy 275 ± 2 kJ/mol
2. CC(C)(C)C(C=C=O)C(=O)O; energy change 105 ± 2 kJ/mol; activation energy 279 ± 2 kJ/mol
3. CC(C)(C)C1C=C(O)OC1=O; energy change 87 ± 2 kJ/mol; activation energy 331 ± 2 kJ/mol
4. C=C(C)C.C=CC(=O)OC=O; energy change 219 ± 2 kJ/mol; activation energy 453 ± 9 kJ/mol

# NC(=O)C1CC(=O)OC1=O
1. N=C(O)C1CC(=O)OC1=O; energy change 64 ± 3 kJ/mol; activation energy 207 ± 3 kJ/mol
2. N=C=O.O=C1CC=C(O)O1; energy change 164 ± 3 kJ/mol; activation energy 208 ± 3 kJ/mol
3. O=C1C[C@H]2C(=O)N[C@@]2(O)O1; energy change 100 ± 3 kJ/mol; activation energy 245 ± 3 kJ/mol
4. N/C(O)=C1/CC(=O)OC1=O; energy change 46 ± 3 kJ/mol; activation energy 252 ± 3 kJ/mol
5. NC(=O)C(=C=O)CC(=O)O; energy change 90 ± 3 kJ/mol; activation energy 311 ± 3 kJ/mol
6. NC(=O)C1=C(O)OC(=O)C1; energy change 44 ± 3 kJ/mol; activation energy 326 ± 3 kJ/mol
7. NC(=O)C1C=C(O)OC1=O; energy change 95 ± 3 kJ/mol; activation energy 351 ± 3 kJ/mol
8. N=C=O.O=C1CCC(=O)O1; energy change 74 ± 3 kJ/mol; activation energy 363 ± 3 kJ/mol

# C=C(C)C1CC(=O)OC1=O
1. C=C1OCC(C)=CC(=O)O1; energy change 142 ± 2 kJ/mol; activation energy 267 ± 2 kJ/mol
2. CC1=CCC(=O)C1.O=C=O; energy change -25 ± 2 kJ/mol; activation energy 275 ± 2 kJ/mol
3. C=C(C)C(=C=O)CC(=O)O; energy change 86 ± 2 kJ/mol; activation energy 280 ± 2 kJ/mol
4. C=C=C.O=C1CC=C(O)O1; energy change 245 ± 2 kJ/mol; activation energy 334 ± 2 kJ/mol